Substitution at nitrogen, calculated barrier and reaction energy (gas phase, electronic energies; relative to the pair in contact; products in contact)

(barrier, reaction energy; kcal/mol)
CC(=O)N=[N+]=[N-].[Cl-]>>C/C([O-])=N\Cl.N#N  33.0 ± 0.5  -15.1 ± 0.5
CC(=O)N=[N+]=[N-].[Br-]>>C/C([O-])=N\Br.N#N  32.1 ± 0.5  -12.9 ± 0.5
CC(=O)[O-].[N-]=[N+]=NC(=O)COC(F)(F)F>>CC(=O)O/N=C(/[O-])COC(F)(F)F.N#N  31.1 ± 1.1  -17.5 ± 1.1
CC(=O)[O-].[N-]=[N+]=NC(=O)CC=O>>CC(=O)O/N=C(/[O-])CC=O.N#N  40.6 ± 0.8  -15.3 ± 0.8
CC(=O)N=[N+]=[N-].CC(=O)[O-]>>CC(=O)O/N=C(\C)[O-].N#N  36.9 ± 0.7  -19.9 ± 0.7
[Cl-].[N-]=[N+]=NC(=O)C[N+](=O)[O-]>>N#N.O=[N+]([O-])C/C([O-])=N\Cl  25.1 ± 0.7  -25.4 ± 0.7